Addition, calculated (gas phase, electronic energies; relative to separate molecules; closed-shell steps only)

(reaction energy, barrier; kcal/mol)
CN(C)/C=C/O.c1ccoc1 | CN(C)[C@@H](C=O)[C@@H]1C=COC1 | -11.5 ± 0.8 | 32.9 ± 0.8
C=CO.C=CO | CC(O)CC=O | -33.9 ± 0.2 | 26.7 ± 0.2
CN(C)/C=C/O.c1ccoc1 | CN(C)[C@@H](C=O)[C@H]1C=COC1 | -12.0 ± 0.8 | 32.4 ± 0.8
CC(=O)O/C=C\O.CS | CSC(O)COC(C)=O | -22.2 ± 0.6 | 43.2 ± 0.6
B[C@@H]1C[C@H]1N.N=CC(O)=S | N=C[C@H](O)SB[C@@H]1C[C@H]1N | -33.4 ± 0.7 | 5.8 ± 0.7
CC#C/C=C\O.c1c[nH]cn1 | CC(=C=CCO)n1ccnc1 | -9.1 ± 0.8 | 65.6 ± 0.8